Lowest calculated barriers found (electronic energies, gas phase; reactants and products apart; closed-shell steps only; machine-learned potential)

Reactions of CCC(O)(C[SiH2]C)CC(C)=N
- CC[C@]1(O)C[C@@H](C)N[Si@@H](C)C1: ΔE = -31.0 ± 0.8 kcal/mol   barrier 44.0 ± 0.8 kcal/mol
- CC(C)=N.CCC(=O)C[SiH2]C: ΔE = +9.6 ± 0.8 kcal/mol   barrier 84.7 ± 0.8 kcal/mol
- CCC(=O)CC(C)=N.C[SiH2]C: ΔE = +9.5 ± 0.8 kcal/mol   barrier 84.7 ± 0.8 kcal/mol
- CC.C[SiH2]CC(=O)CC(C)=N: ΔE = +9.6 ± 0.8 kcal/mol   barrier 89.2 ± 0.8 kcal/mol
- C.CCC(O)(CC#N)C[SiH2]C: ΔE = +5.9 ± 0.8 kcal/mol   barrier 103.0 ± 0.8 kcal/mol
- CC.C[SiH2]/C=C(/O)CC(C)=N: ΔE = +17.8 ± 0.8 kcal/mol   barrier 109.7 ± 0.8 kcal/mol

---

Reactions of CCC(/C=C\F)=C\F
- CCC1=C[C@H](F)[C@@H]1F: ΔE = +6.7 ± 0.6 kcal/mol   barrier 45.2 ± 0.6 kcal/mol

---

Reactions of CCC1(C(=O)O)CC=CN1
- CCC1=NC=CC1.O.[C-]#[O+]: ΔE = +28.1 ± 0.7 kcal/mol   barrier 66.6 ± 0.7 kcal/mol
- CCC1CC=CN1.O=C=O: ΔE = -2.4 ± 0.7 kcal/mol   barrier 77.9 ± 0.7 kcal/mol

---

Reactions of C#C/C(=C\C)CO
- C=C=C(C=C)CO: ΔE = +1.0 ± 0.3 kcal/mol   barrier 50.1 ± 0.3 kcal/mol
- C=C=C=CC.C=O: ΔE = +29.3 ± 0.3 kcal/mol   barrier 52.5 ± 0.3 kcal/mol
- C=C1OC/C1=C/C: ΔE = -5.0 ± 0.3 kcal/mol   barrier 81.8 ± 0.4 kcal/mol
- C=C=C1COC1C: ΔE = +11.9 ± 0.3 kcal/mol   barrier 100.6 ± 0.3 kcal/mol
- CCC1=C=COC1: ΔE = +26.8 ± 0.3 kcal/mol   barrier 100.7 ± 0.3 kcal/mol

---

Reactions of C=C(N)/C=C/CCC
- CCCC1C=C(N)C1: ΔE = +9.3 ± 0.6 kcal/mol   barrier 44.0 ± 0.6 kcal/mol
- CCC/C=C/C(C)=N: ΔE = -3.7 ± 0.6 kcal/mol   barrier 64.9 ± 0.6 kcal/mol
- CCCCC1CC1=N: ΔE = +22.2 ± 0.6 kcal/mol   barrier 73.0 ± 2.1 kcal/mol
- CC/C=C\C=C(/C)N: ΔE = -1.3 ± 0.6 kcal/mol   barrier 74.9 ± 0.6 kcal/mol
- CCCC1CC(=N)C1: ΔE = +4.6 ± 0.6 kcal/mol   barrier 85.0 ± 0.6 kcal/mol

---

Reactions of C[C@]1(N)N[C@@H](O)CO1
- CC(=N)NC(O)CO: ΔE = -2.9 ± 0.6 kcal/mol   barrier 46.6 ± 0.6 kcal/mol
- C/C(N)=N\C(O)CO: ΔE = +1.7 ± 0.6 kcal/mol   barrier 48.3 ± 0.6 kcal/mol
- CC1(N)N=CCO1.O: ΔE = +11.0 ± 0.6 kcal/mol   barrier 51.5 ± 0.6 kcal/mol
- CC1=NC(O)CO1.N: ΔE = +5.5 ± 0.6 kcal/mol   barrier 52.9 ± 0.6 kcal/mol
- CC1(N)NC=CO1.O: ΔE = +15.9 ± 0.6 kcal/mol   barrier 54.9 ± 0.6 kcal/mol
- CC(=N)OCC(N)O: ΔE = +3.0 ± 0.6 kcal/mol   barrier 56.9 ± 0.6 kcal/mol

---

Reactions of CCC#CC1=NC1
- [C-]#[N+]CC#CCC: ΔE = -14.3 ± 0.5 kcal/mol   barrier 53.8 ± 0.5 kcal/mol
- CC=C=C=C=NC: ΔE = -3.8 ± 0.5 kcal/mol   barrier 67.6 ± 0.5 kcal/mol
- CC=C=C=C1CN1: ΔE = +13.3 ± 0.5 kcal/mol   barrier 70.7 ± 0.5 kcal/mol
- CCC=C=C1C=N1: ΔE = +14.4 ± 0.5 kcal/mol   barrier 93.2 ± 0.5 kcal/mol

---

Reactions of C1=N[C@H]2C[C@@H]1N2.C=C(Cl)C=C=O
- O=C1C=C(Cl)CN2[C@H]3C[C@H](N3)[C@H]12: ΔE = -43.6 ± 0.8 kcal/mol   barrier 28.6 ± 0.9 kcal/mol
- O=C/C=C(/Cl)C[C@@]12C=N[C@@H](C1)N2: ΔE = -26.8 ± 0.8 kcal/mol   barrier 68.4 ± 0.8 kcal/mol

---

Reactions of O=CCC(=O)C(O)CF
- O=C1C[C@H](O)O[C@@H]1CF: ΔE = -7.1 ± 0.6 kcal/mol   barrier 39.1 ± 0.6 kcal/mol
- O=C1C[C@H](O)O[C@H]1CF: ΔE = -7.9 ± 0.6 kcal/mol   barrier 39.4 ± 0.6 kcal/mol
- O=CC[C@]1(O)O[C@@H]1CF: ΔE = +17.9 ± 0.6 kcal/mol   barrier 55.6 ± 0.6 kcal/mol
- O/C(CF)=C1/CC(O)O1: ΔE = +20.6 ± 0.6 kcal/mol   barrier 60.7 ± 0.6 kcal/mol
- O=C(/C=C/O)C(O)CF: ΔE = +3.1 ± 0.6 kcal/mol   barrier 61.2 ± 0.6 kcal/mol
- C=C(O)C(=O)CC=O.F: ΔE = +4.1 ± 0.6 kcal/mol   barrier 61.6 ± 0.6 kcal/mol
- O=C/C=C(\O)C(O)CF: ΔE = -0.7 ± 0.6 kcal/mol   barrier 61.9 ± 0.6 kcal/mol
- O=CC/C(O)=C(\O)CF: ΔE = +7.2 ± 0.6 kcal/mol   barrier 70.2 ± 0.6 kcal/mol
- O.O=CCC(=O)/C=C\F: ΔE = +16.3 ± 0.6 kcal/mol   barrier 75.2 ± 0.6 kcal/mol
- O.O=CCC(=O)/C=C/F: ΔE = +12.3 ± 0.6 kcal/mol   barrier 80.3 ± 0.6 kcal/mol
- CF.O=CCC(=O)C=O: ΔE = +21.5 ± 0.6 kcal/mol   barrier 106.1 ± 0.6 kcal/mol

---

Reactions of CBC(=O)C(C)(C)OS
- C[BH-](C#[O+])C(C)(C)OS: ΔE = -10.2 ± 0.6 kcal/mol   barrier 19.5 ± 0.6 kcal/mol
- C[BH-]1[S+]2OC(C)(C)C12O: ΔE = -9.1 ± 0.6 kcal/mol   barrier 42.1 ± 0.7 kcal/mol
- CC(C)(OS)C1(C)BO1: ΔE = -8.8 ± 0.6 kcal/mol   barrier 50.7 ± 0.6 kcal/mol
- C=C(C)C(=O)BC.OS: ΔE = +17.4 ± 0.6 kcal/mol   barrier 58.2 ± 0.7 kcal/mol

---

Reactions of CC(O)(CCl)CCS
- C=C(CCl)CCS.O: ΔE = +15.6 ± 0.6 kcal/mol   barrier 58.9 ± 0.6 kcal/mol
- C/C(=C/CS)CCl.O: ΔE = +14.4 ± 0.6 kcal/mol   barrier 70.8 ± 0.6 kcal/mol
- C/C(=C\Cl)CCS.O: ΔE = +13.7 ± 0.6 kcal/mol   barrier 71.3 ± 0.6 kcal/mol
- C=CC(C)(O)CCl.S: ΔE = +20.4 ± 0.6 kcal/mol   barrier 74.6 ± 0.6 kcal/mol
- C.O=C(CCl)CCS: ΔE = +10.1 ± 0.6 kcal/mol   barrier 87.9 ± 0.6 kcal/mol
- CC(=O)CCS.CCl: ΔE = +10.3 ± 0.6 kcal/mol   barrier 89.7 ± 0.6 kcal/mol
- CC(=O)CCl.CCS: ΔE = +13.0 ± 0.6 kcal/mol   barrier 91.5 ± 0.6 kcal/mol

---

Reactions of C[SiH2]C1=CCCC(Cl)N1
- C[SiH2]C1=CCCC=N1.Cl: ΔE = +20.3 ± 0.6 kcal/mol   barrier 24.8 ± 0.6 kcal/mol
- C[SiH2]C1=CCC=CN1.Cl: ΔE = +18.6 ± 0.6 kcal/mol   barrier 29.5 ± 0.6 kcal/mol
- C[SiH2]N1C=CCCC1Cl: ΔE = -12.2 ± 0.6 kcal/mol   barrier 75.3 ± 0.7 kcal/mol
- C[SiH2]C1=CC[CH-]C(Cl)[NH2+]1: ΔE = +79.4 ± 0.6 kcal/mol   barrier 84.0 ± 0.6 kcal/mol
- C[SiH2]/C=C\CCC(=N)Cl: ΔE = +14.7 ± 0.6 kcal/mol   barrier 90.9 ± 2.1 kcal/mol
- C[SiH2]C(=N)CC/C=C/Cl: ΔE = +24.2 ± 0.6 kcal/mol   barrier 91.3 ± 0.6 kcal/mol